Computed reactant, transition state and product (electronic energies, gas phase; ±3 kJ/mol)

CC1(C)C(=N)N=CC1=O → CC(C)(C#N)C(=O)C=N

Reactant (Å):
C 0.72 1.29 -0.84
C 0.16 0.01 -0.21
C 1.07 -1.18 -0.49
C -0.09 0.20 1.27
N 0.81 0.44 2.13
N -1.48 0.06 1.60
C -2.12 -0.19 0.51
C -1.25 -0.26 -0.70
O -1.61 -0.48 -1.83
H 0.80 1.15 -1.92
H 0.08 2.14 -0.65
H 1.70 1.49 -0.43
H 0.67 -2.09 -0.03
H 1.14 -1.34 -1.56
H 2.05 -1.00 -0.07
H 0.38 0.52 3.05
H -3.19 -0.34 0.49

Transition state (Å), 279 kJ/mol above it:
C 0.59 1.39 -0.88
C 0.30 0.05 -0.19
C 1.31 -1.01 -0.59
C 0.15 0.19 1.29
N 0.62 -0.18 2.39
N -1.29 0.39 1.58
C -1.99 -0.21 0.66
C -1.14 -0.37 -0.56
O -1.51 -0.74 -1.65
H 0.51 1.27 -1.96
H -0.12 2.16 -0.57
H 1.59 1.73 -0.63
H 1.11 -1.95 -0.09
H 1.27 -1.17 -1.67
H 2.32 -0.69 -0.32
H -0.86 0.12 2.70
H -3.01 -0.55 0.78

Product (Å), at +33 kJ/mol:
C 0.54 1.36 -0.54
C 0.50 -0.10 -0.07
C 1.45 -0.95 -0.92
C 0.93 -0.20 1.33
N 1.32 -0.31 2.41
N -1.82 0.83 1.47
C -2.02 -0.15 0.70
C -0.93 -0.64 -0.22
O -1.22 -1.43 -1.08
H 0.18 1.42 -1.56
H -0.07 1.99 0.10
H 1.57 1.72 -0.50
H 1.42 -2.00 -0.62
H 1.15 -0.90 -1.97
H 2.46 -0.58 -0.82
H -2.66 1.05 2.01
H -2.96 -0.70 0.58

Bond lengths, start to saddle to product (Å; atoms in order): C4–N6 1.44, 1.48, 2.94; N5–H16 1.02, 1.55, 4.23; N6–H16 2.41, 1.23, 1.02